Computed reactions and their energies (gas phase, no zero-point energy; products apart; closed-shell steps only; ±0.6 kcal/mol)

From CC1CNC(C)(C)C1

| product | reaction energy (kcal/mol) | kind |
|---|---|---|
| C=C(C)CC(C)CN | +13 |  |
| C[C-]1C[NH2+]C(C)(C)C1 | +70 | hydrogen shift |
| C.CC1=NCC(C)C1 | +8 | loss of methane |
| CC(C)=NCC(C)C | +8 |  |